Calculated barriers (gas phase, electronic energies; relative to separate molecules; closed-shell steps only)

reactant: CCCC(C)(F)COC
product: CCC/C(C)=C/OC.F
barrier: 2.58 ± 0.03 eV

reactant: CCCC(C)(F)COC
product: C=C(CCC)COC.F
barrier: 2.61 ± 0.03 eV

reactant: CCCC(C)(F)COC
product: CC/C=C(\C)COC.F
barrier: 2.62 ± 0.03 eV

reactant: CCCC(C)(F)COC
product: C=O.CCCC(C)(C)F
barrier: 3.94 ± 0.09 eV

reactant: CCCC(C)(F)COC
product: CC1(F)CCCC1.CO
barrier: 4.45 ± 0.03 eV

reactant: CCCC(C)(F)COC
product: CCCC(F)(CC)CO
barrier: 4.89 ± 0.09 eV


reactant: C/C=N/C(N)F.C=CC1(C)NO1
product: C[C@H](CC[C@@]1(C)NO1)/N=C(/N)F
barrier: 1.37 ± 0.04 eV

reactant: C/C=N/C(N)F.C=CC1(C)NO1
product: C/C=N/[C@H](F)N[C@H](C)[C@]1(C)NO1
barrier: 2.50 ± 0.04 eV


reactant: N=NCOC(=C=O)CO
product: N=NCOC1COC1=O
barrier: 2.41 ± 0.03 eV

reactant: N=NCOC(=C=O)CO
product: N/N=C/OC(=C=O)CO
barrier: 2.66 ± 0.03 eV


reactant: C=CN(C)/C(O)=C\C
product: C/C=[N+](C)\C([O-])=C/C
barrier: 1.33 ± 0.02 eV

reactant: C=CN(C)/C(O)=C\C
product: C=CN(C)C(=O)CC
barrier: 1.82 ± 0.02 eV

reactant: C=CN(C)/C(O)=C\C
product: C/C=N\C.CC=C=O
barrier: 2.09 ± 0.02 eV

reactant: C=CN(C)/C(O)=C\C
product: C=CC1(O)CCN1C
barrier: 2.97 ± 0.09 eV

reactant: C=CN(C)/C(O)=C\C
product: C#C.CC/C(O)=N\C
barrier: 3.13 ± 0.02 eV

reactant: C=CN(C)/C(O)=C\C
product: C=CN(C)C#CC.O
barrier: 3.40 ± 0.03 eV